Loss of methanethiol, calculated (gas phase, no zero-point energy; closed-shell steps only; machine-learned potential)

(barrier; kcal/mol)
C#CCC(O)[OH+][BH-](CF)CS>>C#CCC(O)OBCF.CS  41.5 ± 0.8
CSC(C)(N)N>>CC(=N)N.CS  32.9 ± 0.4
C/C=N\CC(C)(CC)SC>>C/C=N\C=C(/C)CC.CS  66.6 ± 0.7
CS[C@H](C)C[C@@H](N)SN>>C=CCC(N)SN.CS  72.0 ± 0.7
CNC(C)(N)SC>>CNC(C)=N.CS  27.5 ± 0.5
CSC(O)C(C)(C)N>>CC(C)(N)C=O.CS  47.6 ± 0.6
C/C=N\CC(C)(CC)SC>>C/C=N\C=C(\C)CC.CS  66.1 ± 0.7
CC[C@H](C[C@H](S)Cl)SC>>C/C=C/CC(S)Cl.CS  74.0 ± 2.1
CNC(C)(N)SC>>C/N=C(/C)N.CS  27.6 ± 0.5
CS[C@H]1C[C@@]2(C)CPN[C@@H]12>>CS.C[C@@]12C=C[C@@H]1NPC2  81.6 ± 0.7
CSCCP(C)N(C)O>>C=CP(C)N(C)O.CS  76.2 ± 0.6
CSC(N)(P)OCCN>>CS.NCCOC(N)=P  43.4 ± 0.6